Calculated barriers (electronic energies, gas phase; relative to separate molecules; closed-shell steps only; machine-learned potential)

Reactions of C=C1SC1CBr.N#COCS
* SCOC1=NC[C-]2C(CBr)[S+]12, barrier 28.4 ± 0.8 kcal/mol
* C[C@]1(SCOC#N)S[C@@H]1CBr, barrier 32.3 ± 0.8 kcal/mol
* N#COCSC[C@H]1S[C@H]1CBr, barrier 46.0 ± 2.2 kcal/mol
* C=C1N=C(OCS)SC1CBr, barrier 51.2 ± 0.8 kcal/mol
* N#COCSC[C@H]1S[C@@H]1CBr, barrier 52.2 ± 2.1 kcal/mol
* N=C(/C=C1\SC1CBr)OCS, barrier 79.3 ± 0.8 kcal/mol

---

Reactions of C[C@H]1C[C@]12C[C@@H]2C#N
* C/C=C/[C@@H]1C[C@@H]1C#N, barrier 56.5 ± 0.6 kcal/mol
* C[C@H]1C=C1[C@H](C)C#N, barrier 76.4 ± 2.1 kcal/mol

---

Reactions of COC1(C(C)=C=S)C=N1
* COC1=C(C)C(=S)N=C1, barrier 18.5 ± 0.7 kcal/mol
* C=O.CC(=C=S)C1=NC1, barrier 49.6 ± 0.6 kcal/mol
* COC(=C=N)C(C)=C=S, barrier 50.8 ± 0.6 kcal/mol
* C=O.CC(=C=S)C1=CN1, barrier 62.5 ± 0.7 kcal/mol

---

Reactions of CC[C@]1(Cl)CO[C@H]1C
* CCC1=COC1C.Cl, barrier 61.6 ± 0.6 kcal/mol
* C=CC(Cl)(CC)CO, barrier 64.2 ± 0.6 kcal/mol
* C=C(Cl)CC.CC=O, barrier 67.0 ± 0.6 kcal/mol
* C/C=C(\Cl)CC.C=O, barrier 67.4 ± 0.6 kcal/mol
* CC(O)C1(Cl)CCC1, barrier 92.8 ± 2.1 kcal/mol

---

Reactions of O=C1C=C1
* C#C.[C-]#[O+], barrier 37.9 ± 0.2 kcal/mol
* C#CC=O, barrier 61.9 ± 0.2 kcal/mol

---

Reactions of C[C@H]1OCC=C(CN)[C@@H]1O
* CC1C=C(CN)C=CO1.O, barrier 69.9 ± 0.7 kcal/mol
* C[C@H]1OCC[C@]2(CN)O[C@H]12, barrier 73.7 ± 0.7 kcal/mol
* C=CC(O)/C(=C\CO)CN, barrier 74.4 ± 0.7 kcal/mol
* CC1=CC(CN)=CCO1.O, barrier 78.8 ± 0.7 kcal/mol
* C/C=C(O)/C(=C\CO)CN, barrier 79.2 ± 0.7 kcal/mol

---

Reactions of C=C(CC)N1C(=C)C1=S
* C=C1CC(CC)=NC1=S, barrier 32.5 ± 0.7 kcal/mol
* CCC1=NC(=C=S)CC1, barrier 32.6 ± 0.7 kcal/mol
* C=C1C2=[N+]1[C-](CC)CS2, barrier 43.6 ± 0.8 kcal/mol

---

Reactions of C=CC(=C=O)C(C)(N)N
* CC(N)(N)C1=CCC1=O, barrier 28.4 ± 0.6 kcal/mol
* C=CC1=C(C)NC1=O.N, barrier 45.1 ± 0.7 kcal/mol
* C=CC(=C=O)C(C)=N.N, barrier 56.3 ± 0.6 kcal/mol

---

Reactions of C[C@H]1N[C@@](O)(OC(N)N)O1
* CC1NC(=O)O1.N.NC=O, barrier 19.9 ± 0.7 kcal/mol
* CC(O)NC(=O)O.N=CN, barrier 20.6 ± 0.7 kcal/mol
* CC=O.N=C(O)OC(N)N, barrier 31.8 ± 0.7 kcal/mol
* CC=N.NC(N)OC(=O)O, barrier 43.1 ± 0.7 kcal/mol

---

Reactions of C/C(S)=C/CBr.O/N=C1\CNN1
* CC(=S)[C@H](CBr)[C@@]1(NO)CNN1, barrier 28.5 ± 0.8 kcal/mol
* CC(S)(CCBr)N(O)C1=NNC1, barrier 32.5 ± 0.9 kcal/mol
* C[C@](S)(CCBr)[C@@]1(N=O)CNN1, barrier 33.8 ± 0.9 kcal/mol
* C=C(S)[C@H](CBr)N(O)[C@H]1CNN1, barrier 46.8 ± 0.8 kcal/mol
* CC(S)(CCBr)O/N=C1\CNN1, barrier 51.9 ± 0.8 kcal/mol
* C[C@H](S)[C@@H](CBr)N1NC/C1=N\O, barrier 53.7 ± 0.9 kcal/mol

---

Reactions of CS[C@](N)(P)O[C@@H](C)N
* CC(N)O.CSC(N)=P, barrier 44.1 ± 0.6 kcal/mol
* CC=N.CSC(N)(O)P, barrier 45.2 ± 0.6 kcal/mol
* CC(N)O.CSC(=N)P, barrier 48.7 ± 0.6 kcal/mol
* CSC(=N)OC(C)N.P, barrier 54.1 ± 0.7 kcal/mol

---

Reactions of CCC(=O)C(C)(Cl)OC
* C=C(OC)C(=O)CC.Cl, barrier 40.3 ± 0.6 kcal/mol
* C=O.CC/C(O)=C(/C)Cl, barrier 63.8 ± 0.6 kcal/mol
* CCC(=O)C(CCl)OC, barrier 72.8 ± 0.7 kcal/mol
* C=C(Cl)C(=O)CC.CO, barrier 74.3 ± 0.6 kcal/mol
* C/C=C(\O)C(C)(Cl)OC, barrier 76.4 ± 0.6 kcal/mol